Computed activation energies (electronic energies, gas phase)

{
  "reactant": "C/C=C(\\C(=N)Cl)N(C)CC",
  "reactions_kcal_mol": [
    {
      "product": "C/C=C(\\C#N)N(C)CC.Cl",
      "barrier": 37,
      "error": 1,
      "type": "loss of hydrogen chloride"
    },
    {
      "product": "C=C/C(=C(\\N)Cl)N(C)CC",
      "barrier": 37,
      "error": 1,
      "type": "[1,5] hydrogen shift"
    },
    {
      "product": "C=C.CC/C(=N\\C)C(=N)Cl",
      "barrier": 60,
      "error": 1,
      "type": "loss of ethylene"
    }
  ]
}
{
  "reactant": "CC1(C)NCC=C(C#N)C1=O",
  "reactions_kcal_mol": [
    {
      "product": "CC1(C)[NH+]=CCC(C#N)=C1[O-]",
      "barrier": 41,
      "error": 1,
      "type": "[1,2] hydrogen shift"
    },
    {
      "product": "CC1(C)N2CC=C(C#N)C21O",
      "barrier": 67,
      "error": 1
    },
    {
      "product": "CC(C)=NC/C=C(/C#N)C=O",
      "barrier": 80,
      "error": 2
    },
    {
      "product": "C=C(C)C(=O)/C(C#N)=C\\CN",
      "barrier": 80,
      "error": 1
    },
    {
      "product": "C=NC(C)(C)C(=O)C(=C)C#N",
      "barrier": 89,
      "error": 1
    },
    {
      "product": "C.CC1=NCC=C(C#N)C1=O",
      "barrier": 112,
      "error": 1,
      "type": "loss of methane"
    }
  ]
}
{
  "reactant": "C=C1OC(Cl)=C1F",
  "reactions_kcal_mol": [
    {
      "product": "C=C=C(F)C(=O)Cl",
      "barrier": 25,
      "error": 1,
      "type": "ring opening"
    },
    {
      "product": "C=C1O[C]C1(F)Cl",
      "barrier": 59,
      "error": 1,
      "type": "[1,2] shift of a group"
    },
    {
      "product": "C=C1O/C1=C(/F)Cl",
      "barrier": 95,
      "error": 1
    }
  ]
}